Loss of ethanol: 9 computed examples (gas phase, no zero-point energy; closed-shell steps only; ±0.6 kcal/mol)

(barrier; kcal/mol)
CCOC1(S)CNC1=S | CCO.S=C1CNC1=S | 42
CCOC(S)(CN)CN | CCO.NCC(=S)CN | 42
CCOC(S)(CN)CN | CCO.N/C=C(\S)CN | 64
CCOCC#CC=S | C=C=C=C=S.CCO | 65
C=C=C[C@H](Cl)[C@H](C)OCC | C=C=C/C(Cl)=C\C.CCO | 68
CCOCCCBr | C=CCBr.CCO | 69
CC/N=C(\C)C(C)OCC | C=C/C(C)=N/CC.CCO | 72
CCOC(C)=O | C=C=O.CCO | 77
CC[C@](C)(OC)[C@@H](S)CCO | CCC(C)(C=S)OC.CCO | 81